Lowest calculated barriers found (electronic energies, gas phase; relative to separate molecules; ±0.8 kcal/mol)

{"reactant": "CCC(O)=C=N.[SiH3]C12C=C1C2", "reactions_kcal_mol": [{"product": "CC/C(O)=C1\\NC12C=C([SiH3])C2", "barrier": -4, "reaction_energy": -63}]}


{"reactant": "C=CCC(C)=N.CCCC(=N)Br", "reactions_kcal_mol": [{"product": "C=CCC(C)(N)N/C(Br)=C/CC", "barrier": 29, "reaction_energy": -5, "type": "addition"}, {"product": "CCC/C(Br)=N/C(C)CC(C)=N", "barrier": 56, "reaction_energy": -23, "type": "addition"}]}